Isomers, calculated energies in kcal/mol (gas phase, no zero-point energy; best shapes found; from a machine-learned potential)

N=C(C#CBr)C=O  0.0
N=CC(=O)C#CBr  1.0 ± 0.5
BrC#C[C@]12N[C@H]1O2  73.7 ± 0.5

BN/C(C)=C\C#CC  0.0
BC1(C)C=CC(C)=N1  6.3 ± 0.6
BC(C)=C=CC(C)=N  30.3 ± 0.6
BC(C)=C=CC(=C)N  33.9 ± 0.6
BC(C)C1=CC(C)=N1  66.7 ± 0.6

C=C(C(=O)C#N)C(=O)C(O)Cl  0.0
N=C1C=C(C(=O)C(O)Cl)C1=O  15.4 ± 0.8
N=C1C=C2C(=O)[C@H](Cl)O[C@]12O  35.1 ± 0.8

C/C=C(\C)C(C)(C)C(C)=O  0.0
C=C(CC(C)CC)C(C)=O  0.8 ± 0.4
CC[C@]1(C)C[C@]1(C)C(C)=O  4.5 ± 0.4
C/C=C(/C)C/C(C)=C(/C)O  9.2 ± 0.4

COc1cccnc1  0.0
CC1=NC=CCC1=O  5.0 ± 0.6
COC1=C=NC=CC1  72.5 ± 0.6
C=C/C=N\C#COC  76.4 ± 0.6
COC1=CCC=N[C]1  80.3 ± 0.6

CC1=NCNC=N1  0.0
C/N=C(/C)N=C=N  13.4 ± 0.5
C=N/C(C)=N\C=N  20.9 ± 0.5

CCCC(=O)OCC=O  0.0
CCCC(=O)O/C=C\O  6.2 ± 0.4
CCC[C@]1(O)O[C@H]1C=O  25.4 ± 0.4

CC(OC[SiH3])C(=O)N=C=S  0.0
C[C@H]1O[C@@H]([SiH3])O[C@@H]1N=C=S  3.1 ± 0.7
CC(/C=N\C=S)OC(=O)[SiH3]  6.3 ± 0.7
C[C@@H](O)[C@@H](N=C=S)OC=[SiH2]  32.0 ± 0.7
C=COC([SiH3])O/C=N/C=S  33.9 ± 0.7

NCC1C(=O)CC=C1F  0.0
C=C/C(F)=C(\C=O)CN  17.5 ± 0.6
NCC1=COCC=C1F  17.9 ± 0.6
C/C=C(/F)C(=C=O)CN  21.3 ± 0.6
[O-]/C=C1\C[NH2+]CC=C1F  36.5 ± 0.6
C=C=C(F)/C(=C\O)CN  43.1 ± 0.6

C=C=C(Br)C=O  0.0
C#CC(Br)C=O  5.6 ± 0.4
C#C/C(Br)=C/O  5.8 ± 0.4
OC=C=C=CBr  17.4 ± 0.4
O/C=C1C=C/1Br  39.3 ± 0.4
C=C=C(Br)[C]O  46.8 ± 0.4